Easiest reactions found, calculated (electronic energies, gas phase; reactants and products apart; closed-shell steps only; ±0.8 kcal/mol)

reaction, barrier, reaction energy (kcal/mol)
CC(C)c1cc(=O)[nH]c(=O)[nH]1>>CC(C)c1cc(O)nc(=O)[nH]1  44.0  +11.0
CC(C)c1cc(=O)[nH]c(=O)[nH]1>>CC(C)c1cc(=O)nc(O)[nH]1  49.7  +18.1
CC(C)c1cc(=O)[nH]c(=O)[nH]1>>CC(C)C(=N)C=C=O.N=C=O  68.2  +59.4
CC(C)c1cc(=O)[nH]c(=O)[nH]1>>CC(C)C1=[NH+]C([O-])=NC(=O)C1  85.4  +40.5
CC(C)c1cc(=O)[nH]c(=O)[nH]1>>CC(C)C1=NC(=O)NC(=O)C1  86.2  +15.3
C#CCNC(=O)Cc1ccncc1>>C=C1CN1C(=O)Cc1ccncc1  81.3  +12.7
BrCC1BSO1.C/C(=C\Br)NN>>CC1(NN)C(Br)[S+]1[BH2-]C(=O)CBr  18.8  -16.4
C[C@@]1(Cl)/C(=C/N)[C@@H]1O>>CC1=C([C@@H](N)Cl)[C@@H]1O  27.6  +7.1
C[C@@]1(Cl)/C(=C/N)[C@@H]1O>>CC(=C=CN)C=O.Cl  34.9  -0.2
C[C@@]1(Cl)/C(=C/N)[C@@H]1O>>CC1(Cl)C=C1C=N.O  43.4  +19.9
C/C(=C/O)C(O)(O)N1CC1>>C/C(C=O)=C(/O)N1CC1.O  24.9  +0.5
C/C(=C/O)C(O)(O)N1CC1>>C/C(=C/O)C(=O)O.C1CN1  51.8  -8.8
C/C(=C/O)C(O)(O)N1CC1>>C1=NC1.CC(CO)=C(O)O  61.0  +34.6
C=C(CS)CC(C)Cl>>C[C@@H](Cl)C[C@@]1(C)CS1  53.0  -5.8
C=C(CS)CC(C)Cl>>C=C(/C=C/C)CS.Cl  55.0  +16.4
C=C(CS)CC(C)Cl>>C=CCC(=C)CS.Cl  56.3  +21.4
C=C(CS)CC(C)Cl>>C=C(CS)CCCCl  77.7  +2.4
C=C/N=C(/C)N.CNC(C)P>>C/C(N)=N/[C@@H](C)N(C)[C@H](C)P  44.9  -18.4
C=C/N=C(/C)N.CNC(C)P>>C=C/N=C(/C)PC(C)NC.N  59.0  +1.2
O=C1NC(=O)C(c2ccncc2)N1>>O=C1N=C(O)NC1c1ccncc1  55.1  +17.7
O=C1NC(=O)C(c2ccncc2)N1>>O=C1NC(O)=NC1c1ccncc1  55.9  +15.2
O=C1NC(=O)C(c2ccncc2)N1>>O=C1N=C(O)C(c2ccncc2)N1  57.6  +15.9
O=C1NC(=O)C(c2ccncc2)N1>>NC(=O)C(N=C=O)c1ccncc1  82.0  +16.5
O=C1NC(=O)C(c2ccncc2)N1>>NC(C(=O)N=C=O)c1ccncc1  88.5  +26.5
O=C1NC(=O)C(c2ccncc2)N1>>O=C=NC(=O)NCc1ccncc1  108.1  +14.5